[1,5] shift of a group, calculated (gas phase, no zero-point energy; closed-shell steps only; machine-learned potential)

barrier, reaction energy in kcal/mol
- C[C@]1(/N=N/C(=S)Cl)C[C@@H]1O → CC1=NN=C(Cl)SCC1O: 39.0 ± 2.1, -26.8 ± 0.7
- C/C=C(\P)C(C)=C=NC → C/C(C#N)=C(\P)C(C)C: 48.9 ± 2.1, -31.3 ± 0.6
- CC1=CC=NC(CCCl)S1 → CC1(CCCl)C=CN=CS1: 65.0 ± 0.7, +3.2 ± 0.7
- CCC1C=C(Cl)C(F)=NO1 → CCN1OC=CC(Cl)=C1F: 65.5 ± 2.1, +13.4 ± 0.7
- C=C1CNC(N)=C1C=O → N=C(N)C(C=O)=C1CC1: 66.4 ± 0.6, +32.3 ± 0.6
- C=C(C)C1=C(C)N(S)CO1 → CC1=C(/C(C)=N/S)OCC1: 67.9 ± 2.1, -10.5 ± 0.7
- C#C/C(=C/SNC)CC → CCC(=C=CNC)C=S: 68.0 ± 0.6, -9.6 ± 0.6
- N#CC1=C=C(OBr)N=C1 → N#CC1C#CC(OBr)=N1: 68.5 ± 2.1, +21.8 ± 2.2
- COCC(C)(O)C#CC=S → COCC(C)=C=C=CSO: 75.0 ± 0.7, +16.8 ± 0.7
- CSC(C=O)C[N+](=O)[O-] → CO[N+](=O)CC([S-])C=O: 81.9 ± 0.8, +48.9 ± 2.1
- C=c1onc(C)c1=C → C=C1C/C1=C(\C)N=O: 87.8 ± 0.6, +58.1 ± 2.1
- C#C/C(C)=C/CO → C=CC(C)=C=CO: 92.7 ± 0.3, -4.3 ± 0.3